Ring closure (ring of 4): 12 computed examples (gas phase, no zero-point energy; closed-shell steps only; ±0.6 kcal/mol)

barrier, reaction energy in kcal/mol
C=C=C(C)C(=C)CC | C=C1CC(CC)=C1C | 36.2 | -6.4
C=C1SCCSC1=C | C1CSC2=C(CC2)S1 | 37.5 | 1.4
C=C/C(CC)=C(/F)S | CCC1=CCC1(F)S | 42.0 | 5.9
C=N/C=C\C#N | N#CC1C=NC1 | 42.7 | 7.7
C/C=C\N=C1\OCC1C | C[C@H]1C=N[C@@]12OC[C@H]2C | 44.5 | 15.1
C/N=C(O)/C(N)=C1/NS1 | CN1C(O)=C(N)C12NS2 | 44.6 | 15.8
FC1=C=CC=C(F)S1 | FC1=C2C=CC2(F)S1 | 45.5 | 15.1
CNC/C(Cl)=C\N=N | CNCC1(Cl)C=NN1 | 45.9 | 7.2
C=N/C=C1/CCON1C | CN1OCCC12C=NC2 | 47.1 | 8.7
CC(C)(C)/C=N/C=C\F | CC(C)(C)[C@H]1N=C[C@H]1F | 48.9 | 7.4
NC(=O)/C(=C\Cl)CS | NC1=C(CS)C(Cl)O1 | 61.6 | 33.8
C/C(F)=C/C=C\O | C[C@]1(F)C=C[C@@H]1O | 64.7 | 12.6